Lowest calculated barriers found (gas phase, electronic energies; products apart; ±2 kJ/mol)

CS(=O)C1CNC1=O

| product | barrier (kJ/mol) | reaction energy (kJ/mol) | kind |
|---|---|---|---|
| CS(=O)C1CN=C1O | 170 | +70 |  |
| C[S+]1[CH-]CNC(=O)O1 | 203 | +75 | [1,3] shift of a group |
| C[S+](O)C1=C([O-])NC1 | 212 | +109 | [1,3] hydrogen shift |
| [CH2-][S+](O)C1CNC1=O | 219 | +125 | [1,3] hydrogen shift |
| C=CS(C)=O.N=C=O | 244 | +45 | retro-[2+2] cycloaddition |
| C=N/C([O-])=C\[S+](C)O | 275 | +95 |  |